Computed reactions, easiest found (gas phase, no zero-point energy; relative to separate molecules; machine-learned potential)

C=NC1=CC1.CC(Br)CCl

| product | barrier (kcal/mol) | reaction energy (kcal/mol) | kind |
|---|---|---|---|
| C=NC1([C@@H](Cl)[C@@H](C)Br)CC1 | 42.5 ± 2.1 | -48.6 ± 0.7 | addition |
| C/N=C1/C[C@@H]1[C@@H](Cl)[C@@H](C)Br | 52.8 ± 2.1 | -39.0 ± 0.7 | addition |
| C/N=C1/C[C@@H]1C[C@@H](Br)CCl | 61.7 ± 0.8 | -38.2 ± 0.7 | addition |